Calculated start, saddle point and product (gas phase, electronic energies; ±1.2 kcal/mol)

C1=C[C@H]2C[C@@H]12 → C1=CCC=C1 (ring opening)

11
reactant, positions in Å
C -1.193 0.170 -0.583
C -1.003 0.494 0.708
C 0.505 0.416 0.596
C 0.887 -0.957 0.092
C 0.291 0.050 -0.863
H -2.064 -0.093 -1.166
H -1.662 0.592 1.558
H 1.236 1.111 0.978
H 1.950 -1.141 -0.018
H 0.292 -1.808 0.394
H 0.840 0.438 -1.705

11
transition state, 28.2 kcal/mol above the reactant
C -1.156 0.156 -0.586
C -0.966 0.480 0.706
C 0.474 0.221 0.983
C 0.926 -0.886 0.070
C 0.168 -0.301 -1.090
H -2.060 0.229 -1.170
H -1.680 0.876 1.412
H 1.145 1.033 1.236
H 2.001 -0.930 -0.078
H 0.540 -1.860 0.372
H 0.687 0.253 -1.864

11
product, -47.4 kcal/mol relative to the reactant
C -1.046 0.270 -0.693
C -0.839 0.625 0.713
C 0.342 0.128 1.124
C 0.998 -0.599 -0.012
C 0.010 -0.440 -1.130
H -1.916 0.542 -1.273
H -1.534 1.192 1.312
H 0.769 0.217 2.110
H 1.970 -0.166 -0.265
H 1.178 -1.651 0.225
H 0.145 -0.847 -2.119

Changing bonds at start, saddle and product (Å; atoms numbered as listed): C3–C5 1.52, 2.16, 2.35